Calculated reactions, lowest barriers found (gas phase, electronic energies; relative to separate molecules; products apart, ions in contact; closed-shell steps only; machine-learned potential)

reaction, barrier, reaction energy (kcal/mol)
CC(=O)C(=O)CCCO -> CC(=O)C1(O)CCCO1 | 35.9 ± 0.4 | -6.6 ± 0.4
CC(=O)C(=O)CCCO -> CC1(O)O/C1=C/CCO | 58.4 ± 0.4 | 34.2 ± 0.4
CC(=O)C(=O)CCCO -> C=CCC(=O)C(C)=O.O | 71.5 ± 0.4 | 14.0 ± 0.4
CC(=O)C(=O)CCCO -> C=C(O)C(=O)CCCO | 72.3 ± 0.4 | 5.2 ± 0.4
CC(=O)C(=O)CCCO -> CC(=O)/C(O)=C/CCO | 75.8 ± 0.4 | 3.0 ± 0.4
CC(=O)C(=O)CCCO -> C=O.CCC(=O)C(C)=O | 95.4 ± 0.4 | 19.3 ± 0.4
C=C=C(C)CCC(C)C -> C=CC(C)C.CC#CC | 55.8 ± 0.5 | 21.6 ± 0.4
CCN(C=O)C(=O)CSC -> CC[N+](=C/O)/C([O-])=C/SC | 41.6 ± 0.7 | 39.5 ± 0.7
CCN(C=O)C(=O)CSC -> C=C.CSCC(=O)/N=C/O | 66.7 ± 0.7 | 35.0 ± 0.7
CCN(C=O)C(=O)CSC -> CCNC=O.CSC=C=O | 77.7 ± 0.7 | 33.0 ± 0.7
CCN(C=O)C(=O)CSC -> CC/N=C\O.CSC=C=O | 82.2 ± 0.7 | 48.3 ± 0.7
CCN(C=O)C(=O)CSC -> C=C.CSCC(=O)NC=O | 88.2 ± 0.7 | 26.2 ± 0.7
CO[OH+]C(C)(C)C -> CC(C)C[O+](C)O | 27.4 ± 0.3 | 7.7 ± 0.3
CO[OH+]C(C)(C)C -> CC(C)(C)[OH+]CO | 32.4 ± 0.3 | -65.9 ± 0.3
CO[OH+]C(C)(C)C -> C=O.CC(C)(C)[OH2+] | 40.7 ± 2.0 | -67.8 ± 0.3
CN/C(C)=N/C(C)C -> C/N=C(\C)NC(C)C | 44.6 ± 0.6 | 0.4 ± 0.6
CN/C(C)=N/C(C)C -> C.C=C(/N=C/C)NC | 77.4 ± 0.6 | 24.7 ± 0.6
CN/C(C)=N/C(C)C -> C.C=C(/N=C\C)NC | 83.8 ± 0.6 | 27.1 ± 0.6
CN/C(C)=N/C(C)C -> C.CN=C=NC(C)C | 94.2 ± 0.6 | 20.5 ± 0.6
C=C1[C@H](F)CN[C@@]1(C)CC -> C=C(/C(C)=C/C)C(F)CN | 72.8 ± 0.7 | 8.6 ± 0.7
C=C1[C@H](F)CN[C@@]1(C)CC -> C=C1C(C)=NCC1F.CC | 99.7 ± 0.7 | 8.9 ± 0.7
C=C1[C@H](F)CN[C@@]1(C)CC -> C[C@]12CCC[C@@H]1[C@H](F)CN2 | 105.8 ± 0.7 | -5.6 ± 0.7
O=C(Cc1ccco1)C(=O)CC(F)(F)F -> OC1(CC(F)(F)F)O/C1=C/c1ccco1 | 57.8 ± 1.1 | 29.8 ± 1.1
O=C(Cc1ccco1)C(=O)CC(F)(F)F -> O=C(/C=C1\C=CCO1)C(=O)CC(F)(F)F | 86.4 ± 1.1 | 5.0 ± 1.1
O=C(O)C(=O)CC[SiH3] -> O=C1OC1(O)CC[SiH3] | 37.0 ± 0.6 | 29.9 ± 0.6
O=C(O)C(=O)CC[SiH3] -> O=C1CC[SiH2]OC1O | 48.5 ± 0.6 | -22.1 ± 0.6
O=C(O)C(=O)CC[SiH3] -> O=C(O)C1CC[SiH2]O1 | 51.9 ± 0.6 | -34.9 ± 0.6
O=C(O)C(=O)CC[SiH3] -> O=CC(=O)CC[SiH2]O | 54.5 ± 0.6 | -15.4 ± 0.6
O=C(O)C(=O)CC[SiH3] -> CCC(=O)C(=O)O[SiH3] | 64.8 ± 0.6 | -19.7 ± 0.6
O=C(O)C(=O)CC[SiH3] -> OC(O)=C1CC[SiH2]O1 | 68.6 ± 0.7 | -10.3 ± 0.6
O=C(O)C(=O)CC[SiH3] -> O=C(O)/C(O)=C/C[SiH3] | 78.3 ± 0.6 | 0.8 ± 0.6
O=C(O)C(=O)CC[SiH3] -> O=C=O.O=CCC[SiH3] | 79.1 ± 0.6 | -4.5 ± 0.6
C=C1C=NC1C.N=CC1(O)CC1 -> C=C1C(C)=N[C@H]1[C@@H](N)C1(O)CC1 | 38.2 ± 0.9 | -25.2 ± 0.8
C=C1C=NC1C.N=CC1(O)CC1 -> C[C@H]1C2=CN1[C@H](C1(O)CC1)NC2 | 43.6 ± 0.8 | 35.4 ± 0.8
C=C1C=NC1C.N=CC1(O)CC1 -> C[C@H]1N=C[C@H]1COC1(C=N)CC1 | 54.5 ± 0.8 | -12.2 ± 0.8
C=C1C=NC1C.N=CC1(O)CC1 -> CC1=NC=C1CNCC1(O)CC1 | 60.1 ± 0.9 | 17.8 ± 0.8
COCC(=O)C(=O)CCC(=O)O -> COCC1(O)OC(O)=CCC1=O | 46.2 ± 0.5 | 17.2 ± 0.5
COCC(=O)C(=O)CCC(=O)O -> COCC(=O)C1(O)CC=C(O)O1 | 55.8 ± 0.5 | 21.8 ± 0.5
COCC(=O)C(=O)CCC(=O)O -> COCC(=O)C(=O)CC=C(O)O | 63.3 ± 2.1 | 24.5 ± 0.5
COCC(=O)C(=O)CCC(=O)O -> CCC(=O)C(=O)COC.O=C=O | 81.2 ± 0.5 | -4.2 ± 0.5
COCC(=O)C(=O)CCC(=O)O -> COCC(=O)C(=O)CC=C=O.O | 81.6 ± 0.5 | 40.5 ± 0.5
COCC(=O)C(=O)CCC(=O)O -> C.O=CC(=O)C(=O)CCC(=O)O | 89.8 ± 2.1 | 5.9 ± 0.5
FC1=CCCO1.N=NC1=CC2=NN1S2 -> F[C@]12NN=C3[C@@H](C4=NN3S4)[C@H]1CCO2 | 13.1 ± 2.6 | -67.5 ± 2.2
FC1=CCCO1.N=NC1=CC2=NN1S2 -> F[C@]12OCC[C@H]1NN=C1[C@H]2C2=NN1S2 | 15.3 ± 2.2 | -65.0 ± 2.2
C=C1S[C@]2(F)CC[C@]12C -> C=C(S)C1(C)CC=C1F | 58.2 ± 2.1 | 10.6 ± 0.6
C=C1S[C@]2(F)CC[C@]12C -> C=C1SCCC(F)=C1C | 74.5 ± 2.1 | -21.6 ± 0.6
C=C1S[C@]2(F)CC[C@]12C -> C=C1SC2=CCC12C.F | 79.0 ± 0.7 | 45.2 ± 0.6